Easiest reactions found, calculated (gas phase, no zero-point energy; products apart; closed-shell steps only)

{
 "reactant": "C=CC[C@@](O)(S)S[C@@H](N)F",
 "reactions_kcal_mol": [
  {
   "product": "C=CCC(=S)SC(N)F.O",
   "barrier": 38.5,
   "reaction_energy": 9.0,
   "error": 0.7,
   "type": "loss of water"
  },
  {
   "product": "C=CCC(O)=S.NC(F)S",
   "barrier": 42.7,
   "reaction_energy": 8.1,
   "error": 0.7
  },
  {
   "product": "C=CC.NC(F)SC(O)=S",
   "barrier": 42.9,
   "reaction_energy": 9.2,
   "error": 0.7,
   "type": "loss of propene"
  },
  {
   "product": "C=CCC(=O)SC(N)F.S",
   "barrier": 44.9,
   "reaction_energy": 4.2,
   "error": 0.7,
   "type": "loss of hydrogen sulfide"
  },
  {
   "product": "C=CCC(=O)S.NC(F)S",
   "barrier": 45.9,
   "reaction_energy": 6.0,
   "error": 0.7
  },
  {
   "product": "C=CC.NC(F)SC(=O)S",
   "barrier": 47.6,
   "reaction_energy": 4.5,
   "error": 0.7,
   "type": "loss of propene"
  },
  {
   "product": "C=CCC(O)(S)SC=N.F",
   "barrier": 55.0,
   "reaction_energy": 14.1,
   "error": 0.7,
   "type": "loss of hydrogen fluoride"
  }
 ]
}

---

{
 "reactant": "CC[C@@]1(CN)C[C@H]1C",
 "reactions_kcal_mol": [
  {
   "product": "CC/C=C(\\CC)CN",
   "barrier": 70.9,
   "reaction_energy": -5.7,
   "error": 0.6
  },
  {
   "product": "CCC/C(=C/N)CC",
   "barrier": 74.3,
   "reaction_energy": -9.8,
   "error": 2.1
  }
 ]
}